Ring closure (ring of 6), calculated reaction energy (gas phase, electronic energies; from a machine-learned potential, ±0.03 eV)

reaction energy in eV
- C=C(C)/C(C)=N\C(C)=O → CC1=NC(C)=C(C)CO1: -0.16
- CC1(/N=C(/Cl)N=O)CC[SiH2]S1 → CC12CC[SiH2][S+]1O[N-]C(Cl)=N2: +0.83
- CC1=C=CP(O)C(CN)C1 → CC1=C2[CH-]P(O)C(C[NH2+]2)C1: +1.77
- C=C/C(N=C)=C(\C)C#N → C=CC1=NCN=C=C1C: +1.68